Isomers, calculated energies in kcal/mol (gas phase, electronic energies; best shapes found; ±0.6 kcal/mol)

isomer,energy
C1=C2CC[SiH2]CC2CC1,0.0
CC1=C2CC[SiH2]CC2C1,20.1
C=C=C1CC[SiH2]CC1C,27.6
CC#CCC[SiH2]/C=C/C,44.8
C=C=C(CC)C(C)C=[SiH2],73.0

isomer,energy
C[C@]12CC[C@](C)(C1)SC2,0.0
CSC1(C)CC=C(C)C1,16.3
CS[C@@]12C[C@H](C)[C@@H](C1)C2,28.4

isomer,energy
CC(CCl)N1BC1,0.0
CBC/N=C/CCl,2.8
CBCN/C=C/Cl,7.0
C=NC(BC)CCl,7.0

isomer,energy
C/N=C1\C=C(C)[C@H](O)[C@H]1Br,0.0
C=NC1=C[C@H](C)[C@H](O)[C@H]1Br,5.5
C/N=C1\[C@H](Br)[C@@H](O)[C@H]2C[C@@H]12,14.2
C=N/C(=C/C(C)C=O)CBr,15.1
C=N[C@]12C[C@H](C)[C@H](O1)[C@H]2Br,18.1
C[C@@H]1[C@H](O)[C@@H](Br)C2=NC[C@H]21,23.4

isomer,energy
S=C1CC2CPOCN12,0.0
S=CCC1CPOC=N1,4.5
S=CCC1=NCOPC1,9.9
C=CCPOCN=C=S,11.3
C=C([S-])[N+]1=CCPOC1,32.6
[S-]C1=CC2CPOC[NH+]12,34.0

isomer,energy
ON1COCSC1,0.0
CSCOCN=O,24.2
COCSCN=O,25.5

isomer,energy
C=N/C(C=N)=C(\F)C(O)C=N,0.0
C=N/C(C=N)=C(/F)C(O)C=N,0.2
C=N[C@@]12CN[C@]1(F)[C@H](O)C2=N,10.4
C=NC1=CN[C@]1(F)[C@H](O)C=N,12.6
C/N=C1\[C@H]2N[C@]1(F)[C@@H](C=N)O2,17.0

isomer,energy
C[C@H]1[C@H](CO)P1C,0.0
C/C=C(/CO)PC,2.1
CCC1(PC)CO1,13.1

isomer,energy
C=C(C)C(=C)CCN,0.0
CC1=C(CCN)CC1,7.0
C[C@H]1CC[C@@]12CCN2,12.4
C=C=C(CC)CCN,14.5
C[C@]12CC[C@@H]1CCN2,19.2

isomer,energy
C=C(C#N)/C=C(C)\C(N)=N\C,0.0
CC1=C(N)N(C)[C@]2(C#N)C[C@H]12,4.4
CC1=C([NH-])[NH+](C)C2(C#N)CC12,42.6
C=N/C(N)=C(/C)C1CC1=C=N,52.2